Computed reactions and their energies (gas phase, no zero-point energy; relative to separate molecules; closed-shell steps only)

reactant: CNN1C[CH:1]=[N:2]1.ON1N=CN1O[PH2:3]
product: CNN1C[CH:1]([PH:3]ON2C=NN2O)[NH:2]1
bonds: broken P3-H4; formed C1-P3, N2-H4
reaction energy: -101 ± 4 kJ/mol

reactant: C/C(N=[S:1])=C(\C#CO)[OH:2]
product: C/C(=N/[SH:1])C(C#CO)=[O:2]
bonds: broken O2-H3; formed S1-H3
reaction energy: -34 ± 3 kJ/mol

reactant: C/C(N=S)=C(/O)[C:1]#C[OH:2]
product: C/C(N=S)=C(/O)[CH:1]=C=[O:2]
bonds: broken O2-H3; formed C1-H3
reaction energy: -148 ± 9 kJ/mol

reactant: C#C[C:1]1(Cl)C[CH:2]=C=[N:3]1
product: C#C[C@@:1]1(Cl)C[C@@H:2]1C#[N:3]
bonds: broken C1-N3; formed C1-C2
reaction energy: -261 ± 9 kJ/mol